Easiest reactions found, calculated (gas phase, no zero-point energy; reactants and products apart; from a machine-learned potential)

From C=C=C1C[SiH]1C
→ C=C1C(=C)[SiH]1C: activation energy 167 ± 9 kJ/mol; ΔE -8 ± 2 kJ/mol
→ CC1=C2C[Si]12C: activation energy 258 ± 2 kJ/mol; ΔE -21 ± 2 kJ/mol
→ C=C=C(C)[SiH]=C: activation energy 297 ± 9 kJ/mol; ΔE 20 ± 2 kJ/mol


From NC[C@H]1OC(=S)N[C@@H]1O
→ NC[C@H]1OC(S)=N[C@@H]1O: activation energy 186 ± 3 kJ/mol; ΔE 48 ± 3 kJ/mol
→ NCC(C=O)OC(N)=S: activation energy 235 ± 3 kJ/mol; ΔE 36 ± 3 kJ/mol
→ N/C=C/C(O)NC(=O)S: activation energy 252 ± 3 kJ/mol; ΔE 11 ± 3 kJ/mol
→ NCC1C=NC(=S)O1.O: activation energy 260 ± 3 kJ/mol; ΔE 95 ± 3 kJ/mol


From CC1(C)C[SiH2]1.OCCSF
→ C=C(C)C.OCCS[SiH2]F: activation energy 99 ± 3 kJ/mol; ΔE -376 ± 3 kJ/mol
→ CC(C)(C)[SiH2]C(CO)SF: activation energy 219 ± 3 kJ/mol; ΔE -168 ± 3 kJ/mol


From COC(=C=C[C@H](C)N)[C@@H](O)F
→ CO[C@]1(/C=C/[C@H](C)N)O[C@H]1F: activation energy 176 ± 3 kJ/mol; ΔE -6 ± 3 kJ/mol
→ COC(=C=CC(C)N)C=O.F: activation energy 186 ± 3 kJ/mol; ΔE 46 ± 3 kJ/mol
→ COC#CCC(C)N.O=CF: activation energy 192 ± 3 kJ/mol; ΔE 71 ± 3 kJ/mol
→ C=O.C[C@H](N)CC#C[C@@H](O)F: activation energy 209 ± 3 kJ/mol; ΔE 56 ± 3 kJ/mol
→ C#C[C@@H](OC)[C@@H](O)F.CC=N: activation energy 242 ± 3 kJ/mol; ΔE 101 ± 3 kJ/mol
→ C/C(=C\[C@H](C)N)C(=O)[C@@H](O)F: activation energy 279 ± 3 kJ/mol; ΔE -154 ± 3 kJ/mol
→ COC(=C=[C-][C@H](C)[NH3+])[C@@H](O)F: activation energy 285 ± 3 kJ/mol; ΔE 245 ± 3 kJ/mol


From CCCC(=N)O.N=NC1=CC1
→ CCC[C@]1(O)NN=C2C[C@@H]2N1: activation energy 113 ± 3 kJ/mol; ΔE -135 ± 3 kJ/mol


From CC#CC(N=O)OC
→ COc1cc(C)on1: activation energy 170 ± 3 kJ/mol; ΔE -289 ± 2 kJ/mol
→ C=O.CC#C/C=N/O: activation energy 183 ± 2 kJ/mol; ΔE -35 ± 2 kJ/mol
→ C=O.CC=C=CN=O: activation energy 206 ± 2 kJ/mol; ΔE 29 ± 2 kJ/mol
→ C=C=C1C(OC)N1O: activation energy 220 ± 2 kJ/mol; ΔE 78 ± 2 kJ/mol
→ CC1COC=C1N=O: activation energy 288 ± 2 kJ/mol; ΔE -171 ± 2 kJ/mol